Ring opening, calculated (gas phase, electronic energies; closed-shell steps only; machine-learned potential)

(reaction energy, barrier; kcal/mol)
O=NC#CC#CC1=COC1=O → O=C=C(C#CC#CN=O)C=O: -13.4 ± 0.8, 2.1 ± 0.8
N[C@H]1C(=O)[C@@]12CO2 → [NH2+]=C/C([O-])=C1/CO1: -8.8 ± 0.5, 7.0 ± 0.5
C1NC2=C1CS2 → C=C1CNC1=S: -52.4 ± 0.4, 17.0 ± 0.5
C=C1OS/C1=C(\N)CC → C=C([O-])C(=S)C(=[NH2+])CC: -0.7 ± 2.1, 21.1 ± 2.1
C1OCC2=C1CO2 → C=C1COCC1=O: -49.7 ± 0.3, 22.8 ± 0.3
CC1=C(C)C(S)=C(C)OC1 → C=C(C)/C(C)=C(/S)C(C)=O: +3.1 ± 0.7, 26.1 ± 0.7
CC1=C(S)NC1C → C/C=C(\C)C(=N)S: -17.3 ± 0.5, 27.5 ± 0.5
CNCOPC1=CCO1 → C=CC(=O)POCNC: -28.1 ± 0.6, 29.2 ± 0.6
CC(C)(SN)C1=C(F)CS1 → C=C(F)C(=S)C(C)(C)SN: +0.8 ± 0.7, 30.4 ± 0.7
C1=NC=C2CCC=1O2 → O=C1C=NC#CCC1: -62.7 ± 0.6, 32.0 ± 2.1
CCC1=C(Cl)C1C → C/C=C(\[C]Cl)CC: +22.8 ± 2.1, 35.0 ± 0.5
C[C@H]1C[C@H](S)[C@H]2N[C@H]21 → C[C@@H]1[CH-][NH+]=C[C@@H](S)C1: +17.9 ± 0.6, 62.1 ± 2.1